Computed reactions, easiest found (gas phase, no zero-point energy; products apart)

**Cc1c(Br)[nH]c(F)c1O**

| product | reaction energy (kcal/mol) | barrier (kcal/mol) |
|---|---|---|
| CC1=C(O)C(F)=NC1Br | -5 ± 1 | 41 ± 1 |
| CC1=C(O)C(F)N=C1Br | 0 ± 1 | 46 ± 1 |
| CC1=C(Br)NC(F)C1=O | -9 ± 1 | 70 ± 1 |
| Br.CC1=C=NC(F)=C1O | +80 ± 1 | 77 ± 1 |
| CC1=C(Br)N=C=C1O.F | +78 ± 2 | 83 ± 1 |